Isomers, calculated energies in kJ/mol (gas phase, no zero-point energy; best shapes found; from a machine-learned potential)

CC1=NCOC(C)O1  0
C=C1NCOC(C)O1  72 ± 2
C=CO/C(C)=N\CO  109 ± 2

C#CCC1C(=C)CCN1C=O  0
C#CCCN(C=O)CCC#C  128 ± 3
C#CCCN1CC=C=COC1  274 ± 3

NC(=O)C1SC1=O  0
O=C1O[C@H]2NS[C@@H]12  127 ± 2
O=C1S[C@@H]1[C@@H]1NO1  297 ± 2
O=CC(=S)C1NO1  307 ± 2
O=C(C=S)C1NO1  310 ± 2

CSC(=S)C(C)(O)F  0
CSC(C)(F)C(O)=S  33 ± 2
CSC(F)(S)C(C)=O  45 ± 2
CSC(O)(F)C(C)=S  47 ± 2
CS[C@@]1(F)S[C@@]1(C)O  65 ± 2
C=C(O)C(F)(S)SC  90 ± 2

CC/C=C\C(=O)Cl  0
C[C@@H]1C[C@H]1C(=O)Cl  12 ± 2
C[C@@H]1C[C@@H]1C(=O)Cl  16 ± 2
CC1C=C(Cl)OC1  48 ± 2
CC1[CH-][O+]=C(Cl)C1  238 ± 9
CC1=C[C-](Cl)[OH+]C1  340 ± 2

CC1C=COC=N1  0
CC1=CC(O)C=N1  14 ± 2
CC1=N[C@@H]2O[C@@H]2C1  40 ± 2
C=C(C)/N=C\C=O  59 ± 2

CN1CC1C(N)=O  0
C=NC/C=C(/N)O  36 ± 2
C=NC/C=C(\N)O  46 ± 2
CN1CC1C(=N)O  54 ± 2
N[C@@]1(O)CN2C[C@@H]21  130 ± 2
CN1C/C1=C(/N)O  166 ± 2

C=C/C(C)=C(/N)CS  0
C=CC(C)C(=N)CS  9 ± 2
C=C[C@@H](C)[C@@]1(N)CS1  12 ± 2
C=CC(C)/C(N)=C\S  23 ± 2
C=C[C@@H](C)[C@H](N)C=S  40 ± 2

C=C1CCCCC1C(=O)Br  0
Br[C@@H]1OCC2=CCCC[C@H]21  41 ± 3
C=C1CCCC/C1=C(\O)Br  75 ± 3
C=C1CCCC/C1=C(/O)Br  76 ± 3
C=CCC(C(=C)C)C(=O)Br  87 ± 3

C[SiH2]N(C)C=O  0
CN1CO[SiH2]C1  58 ± 2
CN(C=O)C[SiH3]  119 ± 2
CO/C=N/C[SiH3]  198 ± 2
C/N=C/OC[SiH3]  202 ± 2